Loss of methane, calculated barrier (electronic energies, gas phase; closed-shell steps only; ±2 kJ/mol)

barrier in kJ/mol
CC/C=C/C(OCOC)=[O+]/C>>C.CC/C=C/C(OC=O)=[O+]/C  355
CN(C)C(C)(O)CO>>C.CN(C)C(=O)CO  301
CC[C@@H](C)[C@H]1C[C@](C)(O)C1>>C.CCC(C)C1CC(=O)C1  380
CC1(O)CSSC1=O>>C.O=C1CSSC1=O  397
C[C@@]1(F)C[C@H](S)C=C1N>>C.NC1=C(F)CC(S)=C1  356
B/C(CC)=C(\C)O>>BC(=C=O)CC.C  357